Lowest calculated barriers found (gas phase, electronic energies; products apart)

Reactions of C/C=C(\CSC)B(C)CC

| product | reaction energy (kJ/mol) | barrier (kJ/mol) | kind |
|---|---|---|---|
| C=C.CB/C(=C/C)CSC | 144 ± 3 | 158 ± 3 | loss of ethylene |
| C=C(B(C)CC)C(C)SC | 3 ± 3 | 213 ± 3 | [1,3] shift of a group |

Reactions of CN1O[C@@H]2C[C@@]21C

| product | reaction energy (kJ/mol) | barrier (kJ/mol) | kind |
|---|---|---|---|
| C/N=C(\C)CC=O | -282 ± 2 | 119 ± 9 |  |
| C/N=C(/C)CC=O | -277 ± 2 | 129 ± 9 |  |
| C=C/C(C)=[N+](/C)[O-] | -120 ± 2 | 227 ± 9 |  |

Reactions of C#CCC1=C(C)C/C1=C\C

| product | reaction energy (kJ/mol) | barrier (kJ/mol) | kind |
|---|---|---|---|
| C=C1CC12C(C)=C/C2=C\C | 28 ± 2 | 223 ± 2 |  |
| C[C@@H]1[C@@H]2[C@]13C[C@@]1(C)[C@@]24C[C@]314 | 266 ± 2 | 427 ± 9 |  |